Calculated reactions (gas phase, no zero-point energy; relative to separate molecules; closed-shell steps only)

C[CH:1]1C[NH:2]N=C1Cl → C[C:1]1=C(Cl)[N-][NH2+:2]C1 (hydrogen shift): broken C1–H3; formed N2–H3; barrier 59.1 ± 0.5 kcal/mol

C[CH:1]1C(Cl)=NN[CH2:2]1 → C/[CH:1]=C(\Cl)[N-][NH+]=[CH2:2] (ring opening): broken C1–C2; barrier 66.2 ± 0.5 kcal/mol

C[CH:1]1CNN=[C:2]1[Cl:3] → C[C:1]1([Cl:3])CNN=[CH:2]1 (rearrangement): broken C1–H4, C2–Cl3; formed C1–Cl3, C2–H4; barrier 79.7 ± 2.1 kcal/mol

C[CH:1]1C(Cl)=N[NH:3][CH2:2]1 → C[C:1](=C(Cl)N=[NH:3])[CH3:2] (rearrangement): broken C1–H4, C2–N3; formed C2–H4; barrier 84.0 ± 0.5 kcal/mol

ClC1=N[NH:3]C[CH:2]1[CH3:1] → ClC1=[CH:2]C[N:3]=N1.[CH4:1] (loss of methane): broken C1–C2, N3–H4; formed C1–H4; barrier 85.7 ± 0.5 kcal/mol

CC1C[NH:1]N=[C:2]1Cl → C[C@H]1C[N:1]=N[C@H:2]1Cl ([1,3] hydrogen shift): broken N1–H3; formed C2–H3; barrier 107.0 ± 2.1 kcal/mol

CC#C[C:2]1(C#[CH:1])CO[N:3]1[NH2:4] → CC#C[C:2](=C=[CH2:1])CO[N:3]=[NH:4] (rearrangement): broken C2–N3, N4–H5; formed C1–H5; barrier 22.0 ± 0.8 kcal/mol

C#C[C:1]1(C#CC)[CH2:2][O:3][N:4]1N → C#C/[C:1](C#CC)=[N:4]/N.[CH2:2]=[O:3] (retro-[2+2] cycloaddition): broken C1–C2, O3–N4; barrier 22.1 ± 0.7 kcal/mol

C#C[C:1]1(C#CC)[CH2:2][O:3][N:4]1N → C#C/[C:1](C#CC)=[N:4]\N.[CH2:2]=[O:3] (retro-[2+2] cycloaddition): broken C1–C2, O3–N4; barrier 22.4 ± 0.7 kcal/mol

C=C=C[NH2:3].CC(CO)=[C:1]=[O:2] → C=C=C[NH:3]/[C:1](=C(\C)CO)[OH:2] (addition): broken N3–H4; formed C1–N3, O2–H4; barrier 26.3 ± 0.7 kcal/mol

C=[C:3]=C[NH2:4].C[C:1](CO)=[C:2]=O → C=[C:3]1[CH-][NH2+:4][C:2](=O)[C:1]1(C)CO ([3+2] cycloaddition): formed C1–C3, C2–N4; barrier 29.1 ± 0.7 kcal/mol

CC(=[C:1]=O)[CH2:2]O.NC=[C:4]=[CH2:3] → C/C([C:1](=O)[CH2:3]/[CH:4]=C\N)=[CH:2]\O (addition): broken C2–H5; formed C1–C3, H5–C4; barrier 34.2 ± 0.7 kcal/mol

CC(CO)=[C:1]=[O:2].N[CH:4]=C=[CH2:3] → C/C(CO)=[CH:1]/[O:2][CH:4](N)C#[CH:3] (addition): broken C3–H5; formed C1–H5, O2–C4; barrier 37.8 ± 0.7 kcal/mol

C=[C:2]=[CH:3]N.CC(=C=O)C[OH:1] → C=[C:2]([O:1]CC(C)=C=O)[CH2:3]N (addition): broken O1–H4; formed O1–C2, H4–C3; barrier 53.7 ± 0.7 kcal/mol

C=C(N=N)[C:1](C)([OH:2])[Cl:3] → C=C(N=N)[C:1](C)=[O:2].[ClH:3] (loss of hydrogen chloride): broken C1–Cl3, O2–H4; formed Cl3–H4; barrier 34.3 ± 0.6 kcal/mol

C=[C:1](N=[NH:2])[C:3](C)(Cl)[OH:4] → C=[C:1]=N[NH2:2].C[C:3](Cl)=[O:4] (fragmentation): broken C1–C3, O4–H5; formed N2–H5; barrier 39.0 ± 0.6 kcal/mol

C=C(N=N)[C:1](Cl)([CH3:2])[OH:3] → C=C(N=N)[C:1](Cl)=[CH2:2].[OH2:3] (loss of water): broken C1–O3, C2–H4; formed O3–H4; barrier 79.5 ± 0.6 kcal/mol

CC[CH2:1]/[C:2](=N/C)[F:3] → CC[CH:1]=[C:2]=NC.[FH:3] (loss of hydrogen fluoride): broken C1–H4, C2–F3; formed F3–H4; barrier 51.0 ± 0.5 kcal/mol

CC[CH2:1]/C(F)=[N:2]/C → CC/[CH:1]=C(\F)[NH:2]C ([1,3] hydrogen shift): broken C1–H3; formed N2–H3; barrier 71.1 ± 0.5 kcal/mol

CCC/[C:1]([F:2])=[N:3]/[CH3:4] → CCC[C:1]#[N:3].[F:2][CH3:4] (loss of fluoromethane): broken C1–F2, N3–C4; formed F2–C4; barrier 89.5 ± 0.5 kcal/mol

CC[CH2:1]/[C:2](=N/C)[F:3] → CC[CH:1](/[CH:2]=N\C)[F:3] (rearrangement): broken C1–H4, C2–F3; formed C1–F3, C2–H4; barrier 97.3 ± 0.5 kcal/mol

CC[CH2:1]/[C:2](=N/C)[F:3] → CC[CH2:1][F:3].C[N+]#[C-:2] (fragmentation): broken C1–C2, C2–F3; formed C1–F3; barrier 102.5 ± 0.6 kcal/mol

CN1C(=[S:4])C[C:2](C)([OH:3])[O:1]1 → C/[N+](=C(/C[C:2](C)=[O:3])[SH:4])[O-:1] (rearrangement): broken O1–C2, O3–H5; formed S4–H5; barrier 39.9 ± 0.6 kcal/mol

CN1C(=S)C[C:2](C)([OH:3])[O:1]1 → CN(C(=S)C[C:2](C)=[O:3])[OH:1] (rearrangement): broken O1–C2, O3–H4; formed O1–H4; barrier 44.0 ± 0.6 kcal/mol

CC1(O)CC(=S)[N:2]([CH3:1])[O:3]1 → CC(O)(CC(=S)[N:2]=[CH2:1])[OH:3] (rearrangement): broken C1–H4, N2–O3; formed O3–H4; barrier 68.5 ± 0.6 kcal/mol

CN1O[C:1](C)([OH:2])[CH2:3]C1=S → CN(O[C:1](C)=[O:2])C(=S)[CH3:3] (rearrangement): broken C1–C3, O2–H4; formed C3–H4; barrier 87.2 ± 0.6 kcal/mol